Calculated reactions and barriers (gas phase, no zero-point energy; from a machine-learned potential, ±0.6 kcal/mol)

reactant: C=CC=[C:1]=N[CH2:2][CH2:3]C=[CH2:4]
product: C=C/C=[C:1](\N=[CH2:2])[CH2:4]C=[CH2:3]
bonds: broken C2–C3; formed C1–C4
barrier: 26 kcal/mol
reaction energy: -6 kcal/mol

reactant: C=CC[CH2:3]N=[C:2]=CC=[CH2:1]
product: C=CC[CH:3]1N=[C:2]1/C=C\[CH3:1]
bonds: broken C3–H4; formed C1–H4, C2–C3
barrier: 63 kcal/mol
reaction energy: +6 kcal/mol